Calculated relative energies of isomers, kcal/mol (gas phase, electronic energies; best shapes found; ±0.8 kcal/mol)

| isomer | energy |
|---|---|
| N#C[C@]1(F)SCSC[C@@H]1CF | 0.0 |
| N#C[C@]1(F)SCSCC[C@@H]1F | 4.6 |
| N=C=C(F)SCSC/C=C\F | 48.1 |